Calculated reactions, lowest barriers found (gas phase, no zero-point energy; products apart; closed-shell steps only)

{"reactant": "CCC1=CC/C1=C\\O", "reactions_kcal_mol": [{"product": "C=CC(=C=CO)CC", "barrier": 42.8, "reaction_energy": 5.5, "error": 0.3, "type": "ring opening"}, {"product": "CCC1=CCC1[C]O", "barrier": 63.0, "reaction_energy": 44.4, "error": 0.3, "type": "[1,2] hydrogen shift"}, {"product": "CCC1=C(C=O)CC1", "barrier": 67.0, "reaction_energy": -11.2, "error": 0.3, "type": "[1,5] hydrogen shift"}, {"product": "O/C=C1\\CCC12CC2", "barrier": 81.2, "reaction_energy": 8.0, "error": 2.0}, {"product": "CCC1=CC=C1CO", "barrier": 90.5, "reaction_energy": 37.1, "error": 0.4, "type": "[1,3] hydrogen shift"}]}


{"reactant": "C=CNCNO", "reactions_kcal_mol": [{"product": "C=NO.CC=N", "barrier": 44.4, "reaction_energy": 7.3, "error": 0.4}, {"product": "CC1NCNO1", "barrier": 51.5, "reaction_energy": -9.8, "error": 0.4}, {"product": "C=CN.C=NO", "barrier": 61.4, "reaction_energy": 10.3, "error": 0.4}, {"product": "C/C=N/CNO", "barrier": 66.4, "reaction_energy": -2.1, "error": 0.4, "type": "[1,3] hydrogen shift"}, {"product": "C=C/N=C/N.O", "barrier": 67.0, "reaction_energy": -34.5, "error": 0.4, "type": "loss of water"}]}


{"reactant": "N#Cc1ccc(C2C[O+]2[B-](F)(F)F)cc1", "reactions_kcal_mol": [{"product": "N#Cc1ccc(C(CF)OB(F)F)cc1", "barrier": 43.6, "reaction_energy": -9.9, "error": 1.1}]}


{"reactant": "C#C/N=C\\C[SiH2]C", "reactions_kcal_mol": [{"product": "C=CN=C=C[SiH2]C", "barrier": 38.0, "reaction_energy": -13.4, "error": 0.5, "type": "[1,5] shift of a group"}, {"product": "C[SiH]1CC#[N+][CH-]C1", "barrier": 42.0, "reaction_energy": -0.7, "error": 0.5}, {"product": "C=C=N/C=C\\[SiH2]C", "barrier": 47.8, "reaction_energy": -8.4, "error": 0.5, "type": "[1,5] hydrogen shift"}, {"product": "C=C=N/C=C/[SiH2]C", "barrier": 48.7, "reaction_energy": -8.3, "error": 0.5, "type": "[1,5] hydrogen shift"}]}


{"reactant": "C=C=C1CCC1(C)F", "reactions_kcal_mol": [{"product": "C=C(F)CCC#CC", "barrier": 50.7, "reaction_energy": -4.3, "error": 0.6}, {"product": "C=C=C1CCC1=C.F", "barrier": 58.3, "reaction_energy": 16.8, "error": 0.6, "type": "loss of hydrogen fluoride"}, {"product": "C=C=C1CC=C1C.F", "barrier": 60.5, "reaction_energy": 16.5, "error": 0.6, "type": "loss of hydrogen fluoride"}, {"product": "C=C(F)C1=C(C)CC1", "barrier": 61.3, "reaction_energy": -13.2, "error": 0.6, "type": "[1,3] shift of a group"}, {"product": "C#CC1=C(C)CC1.F", "barrier": 64.1, "reaction_energy": 14.0, "error": 0.6, "type": "loss of hydrogen fluoride"}]}


{"reactant": "O=NC1(N=O)COCCO1", "reactions_kcal_mol": [{"product": "N=O.O=NC1=COCCO1", "barrier": 41.1, "reaction_energy": 15.7, "error": 2.1}, {"product": "O=CCOC/C(N=O)=N\\O", "barrier": 48.7, "reaction_energy": -10.8, "error": 2.1}, {"product": "C=O.O=NC1=NOCCO1", "barrier": 80.1, "reaction_energy": 2.2, "error": 0.8, "type": "loss of formaldehyde"}, {"product": "C=COCC(O)(N=O)N=O", "barrier": 81.8, "reaction_energy": 6.0, "error": 0.7}, {"product": "CC1OCC(N=O)(N=O)O1", "barrier": 84.2, "reaction_energy": -9.0, "error": 2.1}, {"product": "C=COC(CO)(N=O)N=O", "barrier": 86.6, "reaction_energy": 9.8, "error": 0.7}]}


{"reactant": "C=C(O)C1(CO)CC1", "reactions_kcal_mol": [{"product": "C=O.CC(O)=C1CC1", "barrier": 48.2, "reaction_energy": 30.9, "error": 0.3, "type": "loss of formaldehyde"}, {"product": "CC(=O)C1(CO)CC1", "barrier": 53.3, "reaction_energy": -13.4, "error": 0.3, "type": "[1,3] hydrogen shift"}, {"product": "CCC1(CO)CC1=O", "barrier": 59.8, "reaction_energy": 8.9, "error": 0.3}, {"product": "CC1(O)OCC12CC2", "barrier": 61.4, "reaction_energy": 4.2, "error": 0.4}, {"product": "C=C(O)C(=C)CCO", "barrier": 76.3, "reaction_energy": -6.7, "error": 0.3}, {"product": "C#CC1(CO)CC1.O", "barrier": 85.0, "reaction_energy": 31.0, "error": 0.3, "type": "loss of water"}, {"product": "OC1COCC12CC2", "barrier": 92.0, "reaction_energy": -0.5, "error": 0.4}]}


{"reactant": "C/C(CN)=C(\\S)NN", "reactions_kcal_mol": [{"product": "C/C(CN)=C(\\[S-])[NH2+]N", "barrier": 29.5, "reaction_energy": 8.3, "error": 0.6, "type": "[1,3] hydrogen shift"}, {"product": "CC(CN)/C(S)=[NH+]/[NH-]", "barrier": 72.6, "reaction_energy": 6.9, "error": 0.6, "type": "[1,4] hydrogen shift"}]}


{"reactant": "C=CC(Cl)/C(C)=C(/O)CC", "reactions_kcal_mol": [{"product": "C/C=C(\\O)[C@]1(C)[C@H](C)[C@@H]1Cl", "barrier": 45.3, "reaction_energy": 6.1, "error": 0.7}, {"product": "C=C=C/C(C)=C(/O)CC.Cl", "barrier": 46.4, "reaction_energy": 25.3, "error": 0.8, "type": "loss of hydrogen chloride"}, {"product": "C#C.CCC(O)/C(C)=C/Cl", "barrier": 76.2, "reaction_energy": 41.8, "error": 0.7, "type": "loss of acetylene"}, {"product": "CC[C@@]1(O)C=C[C@H](Cl)[C@H]1C", "barrier": 97.4, "reaction_energy": -16.2, "error": 2.1}]}


{"reactant": "C=C1CCC2(N)CCC=C12", "reactions_kcal_mol": [{"product": "C=C1CC[C@@]23CCC[C@@]12N3", "barrier": 72.5, "reaction_energy": 7.2, "error": 0.7}, {"product": "C=C1CC=C(N)/C1=C\\CC", "barrier": 110.4, "reaction_energy": 7.1, "error": 0.7}]}


{"reactant": "B[C@@H]1C[C@]1(C)COC=C", "reactions_kcal_mol": [{"product": "BC/C=C(/C)COC=C", "barrier": 28.4, "reaction_energy": -2.9, "error": 0.6}, {"product": "B=CC(C)(C)COC=C", "barrier": 43.9, "reaction_energy": 13.2, "error": 0.7}, {"product": "BCCC(=C)COC=C", "barrier": 78.0, "reaction_energy": 2.0, "error": 0.7}]}


{"reactant": "N#CO/C(BN)=C/N=S", "reactions_kcal_mol": [{"product": "N#COC1=[BH-]N[SH+]N=C1", "barrier": 48.8, "reaction_energy": 9.7, "error": 2.1}, {"product": "N#COC(BN)=C=NS", "barrier": 53.4, "reaction_energy": -0.2, "error": 2.1, "type": "[1,3] hydrogen shift"}]}